Computed reactions and their energies (electronic energies, gas phase; reactants and products apart; from a machine-learned potential)

Start: C=C(Cl)C(C)(C)Br
1. Br.C=C(C)C(=C)Cl; ΔE +18.0 ± 0.5 kcal/mol
2. CC1(C)CC1(Cl)Br; ΔE +12.0 ± 0.5 kcal/mol
3. CC(C)=C(Cl)CBr; ΔE -0.6 ± 0.5 kcal/mol
4. C#CC(C)(C)Br.Cl; ΔE +31.5 ± 0.5 kcal/mol
5. C=C(C)C(C)(Cl)Br; ΔE +1.9 ± 0.5 kcal/mol
6. C[C@]1(Cl)C[C@]1(C)Br; ΔE +7.8 ± 0.5 kcal/mol
7. CC/C(Cl)=C(\C)Br; ΔE +1.3 ± 0.5 kcal/mol

Start: CN/C(S)=N\SBN
1. CNC(=S)NSBN; ΔE -9.1 ± 0.6 kcal/mol

Start: CC/C(OC)=C1/CC/C1=C\N
1. C/C=C(/OC)C1=C(CN)CC1; ΔE +4.5 ± 0.8 kcal/mol
2. C=C(OC)C1=C(C(C)N)CC1; ΔE +0.8 ± 0.8 kcal/mol

Start: NC1(S)C=N1
1. N=CC(N)=S; ΔE -44.5 ± 0.4 kcal/mol
2. N=CC(=N)S; ΔE -28.7 ± 0.3 kcal/mol
3. C=NC(N)=S; ΔE -38.4 ± 0.4 kcal/mol
4. NC1=NC1S; ΔE -10.2 ± 0.4 kcal/mol
5. NC1=CN1S; ΔE +36.3 ± 0.4 kcal/mol

Start: Oc1ccoc1.PCS/C=C\S
1. OC1=COC[C@H]1[C@H](C=S)SCP; ΔE -5.8 ± 0.8 kcal/mol
2. O=C1C=CO[C@H]1[C@H](CS)SCP; ΔE -27.5 ± 0.8 kcal/mol
3. OC1=COCC1S/C=C\SCP; ΔE -3.6 ± 0.8 kcal/mol

Start: C=C(C)CC1=C(N)C=C(Cl)C1
1. C=C(C)CC1C=C(Cl)C=C1N; ΔE +2.1 ± 0.8 kcal/mol
2. CC1(C)CC12C=C(Cl)C=C2N; ΔE +6.5 ± 0.8 kcal/mol
3. C=C(C)CC12C[C-](Cl)C=C1[NH2+]2; ΔE +65.9 ± 0.8 kcal/mol